Easiest reactions found, calculated (electronic energies, gas phase; products apart; closed-shell steps only)

CC(=O)NCCON=O
* CC(=O)NCC=O.N=O, Ea = 1.90 ± 0.03 eV, energy change 0.56 ± 0.09 eV
* C/C(O)=N\CCON=O, Ea = 2.07 ± 0.03 eV, energy change 0.61 ± 0.03 eV  ([1,3] hydrogen shift)
* CC(=O)N(CCO)N=O, Ea = 2.12 ± 0.03 eV, energy change -0.14 ± 0.03 eV
* C=CNC(C)=O.O=NO, Ea = 2.67 ± 0.03 eV, energy change 0.63 ± 0.03 eV
* C=O.CC(=O)NCN=O, Ea = 2.77 ± 0.03 eV, energy change 0.75 ± 0.03 eV  (loss of formaldehyde)
* C=C(O)NCCON=O, Ea = 2.96 ± 0.03 eV, energy change 1.15 ± 0.03 eV  ([1,3] hydrogen shift)
* CC(=O)N1CCON1O, Ea = 3.06 ± 0.03 eV, energy change 1.10 ± 0.03 eV
* C.O=C=NCCON=O, Ea = 3.81 ± 0.03 eV, energy change 0.74 ± 0.03 eV  (loss of methane)